Easiest calculated reactions found for C=CC(=O)COC(C)=O, by partner (gas phase, no zero-point energy; relative to separate molecules; ±0.7 kcal/mol)

| partner | products | barrier (kcal/mol) | reaction energy (kcal/mol) |
|---|---|---|---|
| phenol | CC(=O)OCC(=O)[C@H]1C[C@H]2C=C[C@@H]1C(O)=C2 | 33.9 | 0.8 |
| hydroxylamine | C=CC(O)(COC(C)=O)NO | 28.7 | -11.2 |
| methylborane | C[BH-]1[O+]=C(C)OCC(=O)C1C | -2.3 | -40.6 |
| hydrogen fluoride | CC(=O)OC/C(O)=C/CF | 23.6 | -5.1 |
| 1-methoxybutadiene | CO[C@H]1C=CC[C@H](C(=O)COC(C)=O)C1 | 22.9 | -40.8 |
| hydrogen bromide | C=CC(=O)COC(C)(O)Br | 22.4 | 5.6 |